Computed reactions, easiest found (electronic energies, gas phase; reactants and products apart; ±0.6 kcal/mol)

From CCC(C)(F)C(C)(C)Br
→ Br.C=C(C)C(C)(F)CC: Ea = 48.0 kcal/mol   ΔE 20.5 kcal/mol
→ C/C=C(/C)C(C)(C)Br.F: Ea = 58.8 kcal/mol   ΔE 19.1 kcal/mol
→ C=C(CC)C(C)(C)Br.F: Ea = 61.3 kcal/mol   ΔE 16.2 kcal/mol
→ C/C=C(\C)F.CC(C)Br: Ea = 109.1 kcal/mol   ΔE 23.8 kcal/mol

---

From CC1(N)N=CN1.NC(=S)C1C=C1
→ C[C@@]1(N)N=CN1[C@@](N)(S)C1C=C1: Ea = 45.0 kcal/mol   ΔE 1.3 kcal/mol